Partners for CCCC(=O)O: lowest computed barriers found (gas phase, electronic energies; relative to separate molecules; products apart, ions in contact; closed-shell steps only)

barrier and reaction energy in eV
acetic acid → CCCC(=O)OC(C)(O)O   0.61 ± 0.02   0.06 ± 0.02
dimethylborane → CB(C)O.CCCC=O   0.66 ± 0.03   -1.18 ± 0.03
formic acid → CCCC(O)(O)OC=O   0.74 ± 0.02   0.12 ± 0.02
hydrogen cyanide → CCCC(=O)OC=N   1.01 ± 0.02   -0.18 ± 0.02
methyl vinyl ether → CCCC(=O)OC(C)OC   1.14 ± 0.02   -0.84 ± 0.02
vinyl alcohol → CCCC(O)(O)CC=O   1.14 ± 0.02   -0.28 ± 0.02
pyrrole → CCCC(=O)OC1CC=CN1   1.49 ± 0.03   0.24 ± 0.03
furan → CCCC(=O)OC1C=CCO1   1.50 ± 0.02   0.05 ± 0.02
hydrazine → CCCC(O)(O)NN   1.53 ± 0.02   -0.08 ± 0.02
silane → CCCC(O)O[SiH3]   1.76 ± 0.02   -1.02 ± 0.02
methanol → CCCC(O)(O)OC   1.77 ± 0.02   0.03 ± 0.01
hydrogen peroxide → CCCC(=O)OO.O   1.82 ± 0.01   -0.20 ± 0.01
hydrogen sulfide → CCCC(=O)S.O   1.98 ± 0.02   0.29 ± 0.02
pyridine → CC/C=C(\[O-])O.c1cc[nH+]cc1   2.02 ± 0.04   1.88 ± 0.04
1-methoxybutadiene → CO/C=C\[C@@H](C)[C@H](C)CC(=O)O   2.39 ± 0.09   -0.88 ± 0.02
phosphine → CCCC(O)(O)P   2.45 ± 0.02   0.29 ± 0.02
trimethylamine → CCC([O-])(O)C[N+](C)(C)C   3.20 ± 0.03   1.61 ± 0.03